Calculated reactions (electronic energies, gas phase; relative to separate molecules; closed-shell steps only; from a machine-learned potential, ±0.6 kcal/mol)

**COC(O)(C#CCl)C=O**
1. COC(O)=C=CCl.[C-]#[O+]; activation energy 41.5 kcal/mol
2. C=O.O=CC(O)=C=CCl; activation energy 43.7 kcal/mol
3. CO.O=CC(=O)C#CCl; activation energy 49.6 kcal/mol
4. CO[C@@]1(C#CCl)O[C@H]1O; activation energy 50.5 kcal/mol
5. C=O.O/C=C(\O)C#CCl; activation energy 56.4 kcal/mol
6. COC(=O)C#CCl.[CH]O; activation energy 60.6 kcal/mol
**O=CO.[SiH3]CCBr**
1. OCO[SiH2]CCBr; activation energy 36.5 kcal/mol
2. O=CO[SiH2]CCBr.[H][H]; activation energy 44.1 kcal/mol
3. C=O.O[SiH2]CCBr; activation energy 46.4 kcal/mol
4. CCBr.O=CO[SiH3]; activation energy 52.4 kcal/mol
**CC(C)(C)C(Br)CCCO**
1. Br.CC(C)(C)/C=C\CCO; activation energy 52.6 kcal/mol
2. C=CCC(Br)C(C)(C)C.O; activation energy 71.7 kcal/mol
3. C=O.CCC(Br)C(C)(C)C; activation energy 93.5 kcal/mol
**COCCC(Br)Oc1ccccc1**
1. COC/C=C/Br.O=C1C=CC=CC1; activation energy 64.6 kcal/mol
2. COCCC(=O)Br.c1ccccc1; activation energy 98.7 kcal/mol
**C#CCC(Br)OC(C)=O**
1. Br.C#C/C=C\OC(C)=O; activation energy 46.0 kcal/mol
2. C#C/C=C/Br.CC(=O)O; activation energy 53.0 kcal/mol
3. C#C/C=C\Br.CC(=O)O; activation energy 53.6 kcal/mol
4. C=C=CC(C)=O.O=CBr; activation energy 65.4 kcal/mol
5. C[C@@]1(O)C=C=C[C@H](Br)O1; activation energy 67.5 kcal/mol
6. C#CCC(O)Br.C=C=O; activation energy 71.9 kcal/mol
7. C[C@@H]1OC=C=C[C@@H](Br)O1; activation energy 74.3 kcal/mol
8. C#CC(CBr)OC(C)=O; activation energy 74.7 kcal/mol
9. C#CCC(Br)OC(=C)O; activation energy 75.9 kcal/mol
**BrCCC1CC1.C=CO**
1. Br.O[C@@H]1C[C@@H]1CC1CC1; activation energy 44.5 kcal/mol
2. Br.O=CCCCC1CC1; activation energy 50.8 kcal/mol
3. C[C@@H](O)[C@H](CBr)C1CC1; activation energy 85.7 kcal/mol
4. C[C@@H](O)[C@@H](CBr)C1CC1; activation energy 87.0 kcal/mol
5. C[C@@H](O)[C@@H]1C[C@@H]1CCBr; activation energy 89.7 kcal/mol
6. C=C[C@@H]1C[C@@H]1CCBr.O; activation energy 96.3 kcal/mol
7. OCC[C@@H]1C[C@@H]1CCBr; activation energy 101.5 kcal/mol
**BrCCc1ccco1**
1. Br.C=Cc1ccco1; activation energy 60.1 kcal/mol
2. Br[C@@H]1C[C@]12C=CCO2; activation energy 82.4 kcal/mol
3. O/C=C\C=C=CCBr; activation energy 86.6 kcal/mol
4. BrC/C=C1/C=CCO1; activation energy 88.7 kcal/mol
5. O=CCC=C=CCBr; activation energy 108.4 kcal/mol
**C=C(SC)C(O)(CF)[SiH2]CC**
1. CC[Si@@H]1[C@@](O)(CF)[C@]1(C)SC; activation energy 54.1 kcal/mol
2. C=C(SC)/C(=C\F)[SiH2]CC.O; activation energy 70.9 kcal/mol
3. C=CSC.CC[SiH2]C(=O)CF; activation energy 90.5 kcal/mol